Easiest reactions found, calculated (gas phase, no zero-point energy; products apart, ions in contact; closed-shell steps only; from a machine-learned potential)

{
  "reactant": "C=NC/C=[O+]/COC",
  "reactions_kcal_mol": [
    {
      "product": "C=NC/C=[O+]/C.C=O",
      "barrier": 58.3,
      "reaction_energy": 5.4,
      "error": 0.6,
      "type": "loss of formaldehyde"
    },
    {
      "product": "C=NC/C(C)=[O+]/CO",
      "barrier": 87.9,
      "reaction_energy": -20.8,
      "error": 0.6
    }
  ]
}
{
  "reactant": "NCN1OCC1N",
  "reactions_kcal_mol": [
    {
      "product": "C=O.N/C=N/CN",
      "barrier": 38.6,
      "reaction_energy": -29.3,
      "error": 2.1,
      "type": "retro-[2+2] cycloaddition"
    },
    {
      "product": "C=O.N/C=N\\CN",
      "barrier": 45.4,
      "reaction_energy": -28.2,
      "error": 2.1,
      "type": "retro-[2+2] cycloaddition"
    },
    {
      "product": "NC[N-]OCC=[NH2+]",
      "barrier": 49.0,
      "reaction_energy": 48.0,
      "error": 2.1,
      "type": "ring opening"
    },
    {
      "product": "N=CCONCN",
      "barrier": 49.3,
      "reaction_energy": -0.8,
      "error": 2.1
    }
  ]
}
{
  "reactant": "C=C1OCS[C@@H]1[C@@H](N)Cl",
  "reactions_kcal_mol": [
    {
      "product": "C=C1OCS/C1=C\\N.Cl",
      "barrier": 31.6,
      "reaction_energy": 14.9,
      "error": 0.6,
      "type": "loss of hydrogen chloride"
    }
  ]
}